Computed reactions, easiest found (gas phase, electronic energies; products apart; closed-shell steps only; from a machine-learned potential)

CNN(OC)C(S)=C(C)C

| product | reaction energy (kcal/mol) | barrier (kcal/mol) | kind |
|---|---|---|---|
| C=O.CN/N=C(\S)C(C)C | -27.4 ± 0.7 | 18.6 ± 0.7 | loss of formaldehyde |
| C=C(C)/C(S)=N/NC.CO | -23.5 ± 0.7 | 30.8 ± 0.7 | loss of methanol |
| CN[NH+](OC)C([S-])=C(C)C | +19.6 ± 0.7 | 31.2 ± 0.8 | [1,3] hydrogen shift |


C=C=NC[C@](C)(F)[C@@H](O)S

| product | reaction energy (kcal/mol) | barrier (kcal/mol) | kind |
|---|---|---|---|
| C=C1NC[C@](C)(F)[C@@H](O)S1 | -21.6 ± 0.7 | 40.4 ± 0.7 |  |
| C=C=NCC(C)(F)C=S.O | +14.1 ± 0.7 | 40.8 ± 0.7 | loss of water |
| C=C=NCC(C)(F)C=O.S | +13.2 ± 0.7 | 51.0 ± 0.7 | loss of hydrogen sulfide |
| C=C=NC/C(C)=C(/O)S.F | +13.0 ± 0.7 | 67.2 ± 0.7 | loss of hydrogen fluoride |
| CC1=NC[C@](F)([C@@H](O)S)C1 | -29.9 ± 0.7 | 77.6 ± 0.7 |  |


O=C1C=CCNC1

| product | reaction energy (kcal/mol) | barrier (kcal/mol) | kind |
|---|---|---|---|
| C=CC=C=O.C=N | +40.6 ± 0.5 | 64.7 ± 0.5 | retro-[4+2] cycloaddition |
| OC12C=CCN1C2 | +24.6 ± 0.5 | 69.3 ± 0.5 |  |
| OC1=CNCC=C1 | +11.0 ± 0.5 | 70.6 ± 0.5 | [1,3] hydrogen shift |
| OC1=C=CCNC1 | +47.8 ± 0.5 | 72.8 ± 0.5 | [1,3] hydrogen shift |
| OC1=CC=CNC1 | +5.1 ± 0.5 | 76.3 ± 0.5 | [1,5] hydrogen shift |
| C=C(O)/C=C\C=N | +13.0 ± 0.5 | 93.4 ± 0.5 |  |
| C=NC/C=C\C=O | +23.3 ± 0.5 | 93.7 ± 2.1 |  |
| C=CC(=O)CN=C | +19.4 ± 0.5 | 111.5 ± 0.5 |  |


CCCC(F)=C=S

| product | reaction energy (kcal/mol) | barrier (kcal/mol) | kind |
|---|---|---|---|
| C[C@H]1C[C@@]1(F)C=S | -3.2 ± 0.5 | 42.9 ± 2.1 |  |
| C[C@H]1C[C@]1(F)C=S | -4.5 ± 0.5 | 43.0 ± 2.1 |  |
| C=CC.FC#CS | +49.6 ± 0.5 | 66.6 ± 0.5 | loss of propene |
| CCC=C=C=S.F | +12.3 ± 0.5 | 71.0 ± 0.5 | loss of hydrogen fluoride |
| CCC1C(F)=C1S | +27.9 ± 0.5 | 78.2 ± 0.6 |  |